Computed barriers for different R in [R]C#CC ([1,2] hydrogen shift) (gas phase, electronic energies; closed-shell steps only; lowest routes found)

R = dimethylphosphino: CC#CP(C)C → C=CC#P(C)C

| R | barrier (kcal/mol) | reaction energy (kcal/mol) |
|---|---|---|
| dimethylamino | 68.6 ± 0.5 | 15.2 ± 0.4 |
| amino | 71.1 ± 0.3 | 16.5 ± 0.3 |
| trifluoromethoxy | 71.2 ± 0.6 | 21.7 ± 0.6 |
| mercapto | 73.0 ± 0.3 | 32.3 ± 0.3 |
| methylthio | 73.3 ± 0.4 | 30.4 ± 0.4 |
| methoxy | 75.2 ± 0.2 | 18.7 ± 0.2 |
| hydroxy | 77.0 ± 0.2 | 19.9 ± 0.2 |
| dimethylphosphino | 77.0 ± 0.4 | 42.6 ± 0.5 |